Computed reactions and barriers (electronic energies, gas phase; relative to separate molecules; products in contact)

N1NC1=[C:4]=[S:3].OCCC(=[CH2:1])[PH2:2] → OCCC([CH2:1][S:3][CH:4]=C1NN1)=[PH:2] (addition): broken P2–H5; formed C1–S3, H5–C4; ΔE -1.48 ± 0.03 eV; barrier 0.65 ± 0.03 eV

C=C(CCO)[PH2:1].S=C=[C:2]1NN1 → C=C(CCO)[PH-:1].[S+]#C[CH:2]1NN1 (hydrogen transfer between molecules): broken P1–H3; formed H3–C2; ΔE 0.63 ± 0.09 eV; barrier 0.88 ± 0.03 eV

C=C(CCO)[PH2:1].S=[C:2]=C1NN1 → C=C(CCO)[PH-:1].S=[CH:2]C1=[NH+]N1 (hydrogen transfer between molecules): broken P1–H3; formed H3–C2; ΔE 0.32 ± 0.09 eV; barrier 0.94 ± 0.09 eV